[1,2] shift of a group, calculated reaction energy and barrier (gas phase, electronic energies; closed-shell steps only; machine-learned potential, ±0.6 kcal/mol)

(reaction energy, barrier; kcal/mol)
COCC1(N)BCCO1 → COC[BH-]1CC[O+]=C1N: -19, 18
CN(O[SiH3])SCCN → C/N=S(/CCN)O[SiH3]: -10, 33
CC1(C)NOB1C=N → CC1=[NH+]O[B-]1(C)C=N: 10, 43
CC(C)(Br)PC=N → CC(C)=[PH](Br)C=N: 13, 44
CC(=O)C(=O)C[N+](=O)[O-] → CC(=O)C(=O)CON=O: 1, 66
C=C(O)P(C)CC → C=C=P(C)(O)CC: 16, 78